Easiest reactions found, calculated (gas phase, no zero-point energy; relative to separate molecules; products apart, ions in contact; closed-shell steps only; machine-learned potential)

From C#N.CCC#N

| product | reaction energy (kcal/mol) | barrier (kcal/mol) | kind |
|---|---|---|---|
| CC=C=NC=N | 19.4 ± 0.4 | 46.3 ± 0.4 | addition |
| [C-]#[N+]C(=N)CC | 10.1 ± 0.4 | 57.7 ± 0.5 | addition |
| C=NN=C=CC | 43.4 ± 0.4 | 64.2 ± 0.5 | addition |
| N=CN=C1CC1 | 31.0 ± 0.4 | 75.2 ± 0.5 |  |
| CC(C#N)C=N | -6.7 ± 0.4 | 91.0 ± 0.6 | addition |
| N#CCCC=N | -8.8 ± 0.4 | 95.7 ± 0.5 | addition |

From CNC.N#CC(N)=O

| product | reaction energy (kcal/mol) | barrier (kcal/mol) | kind |
|---|---|---|---|
| CNC.N=C=O.[C-]#[NH+] | 27.6 ± 0.6 | 22.1 ± 0.6 | loss of isocyanic acid |
| C#N.CNC.N=C=O | 12.3 ± 0.6 | 27.2 ± 0.6 | loss of hydrogen cyanide |
| C[NH+](C)C(=N)C(=N)[O-] | 15.5 ± 0.6 | 31.8 ± 0.6 | addition |
| CN(C)C(=O)C#N.N | -8.3 ± 0.6 | 37.9 ± 0.6 |  |
| CNCC(N)(O)C#N | -6.0 ± 0.6 | 82.0 ± 0.6 | addition |

From C=CC=C.N#CC1CO1

| product | reaction energy (kcal/mol) | barrier (kcal/mol) | kind |
|---|---|---|---|
| C1=CCC(C2CO2)=NC1 | -27.7 ± 0.6 | 27.7 ± 0.6 | [4+2] cycloaddition |
| C/C=C\CC1(C#N)CO1 | -26.2 ± 0.6 | 52.6 ± 0.6 | addition |
| C=C=CC/N=C/C1CO1 | 9.7 ± 0.6 | 52.9 ± 0.7 | addition |
| C=CCCN=C=C1CO1 | 23.8 ± 0.7 | 53.2 ± 0.6 | addition |
| C/C=C\C[C@@H]1O[C@@H]1C#N | -26.0 ± 0.6 | 54.9 ± 0.6 | addition |

From C=P.CP(C)C#N

| product | reaction energy (kcal/mol) | barrier (kcal/mol) | kind |
|---|---|---|---|
| CP(C)C12C[PH]1=N2 | -10.8 ± 0.5 | 47.0 ± 0.5 |  |
| C=P/N=C/P(C)C | -9.7 ± 0.5 | 49.3 ± 0.5 | addition |
| CPCP(C)C#N | -27.7 ± 0.5 | 69.5 ± 0.5 | addition |
| C=[PH](C)P(C)C#N | 1.5 ± 0.5 | 69.8 ± 2.1 |  |

From C/C(=C1\CC=CO1)C(C)N

| product | reaction energy (kcal/mol) | barrier (kcal/mol) | kind |
|---|---|---|---|
| C/C=C(/C)c1ccco1.N | -4.4 ± 0.7 | 64.5 ± 0.7 | loss of ammonia |
| C=C/C(C)=C1/CC=CO1.N | 10.9 ± 0.7 | 70.3 ± 0.7 | loss of ammonia |
| C.C/C(C=N)=C1\CC=CO1 | 10.9 ± 0.7 | 73.2 ± 2.1 | loss of methane |
| C/C(=C/C=C\C=O)C(C)N | 0.5 ± 0.7 | 75.0 ± 0.7 |  |
| C/C=C1\CC=CO1.CC=N | 18.7 ± 0.7 | 76.5 ± 2.1 |  |
| CC(=C=CCC=O)C(C)N | 15.8 ± 0.7 | 79.0 ± 0.7 |  |

From N#Cc1ccncc1.S

| product | reaction energy (kcal/mol) | barrier (kcal/mol) | kind |
|---|---|---|---|
| N=C(S)c1ccncc1 | -7.3 ± 0.6 | 49.5 ± 0.6 | addition |
| SN[C]c1ccncc1 | 43.9 ± 0.6 | 57.7 ± 0.6 | addition |
| N#CC1=CC=NC(S)C1 | 10.6 ± 0.6 | 62.5 ± 0.7 | addition |
| N#CC1(S)C=CN=CC1 | 15.8 ± 0.6 | 62.8 ± 2.1 | addition |
| N#CC1=CC=NCC1S | 11.1 ± 0.6 | 62.9 ± 0.7 | addition |
| N=C=C1C=CN=CC1S | 33.2 ± 0.6 | 63.4 ± 0.8 | addition |

From C=C[C@@](NC)(OC)[C@@H](C)O

| product | reaction energy (kcal/mol) | barrier (kcal/mol) | kind |
|---|---|---|---|
| C/C=C(\NC)OC.CC=O | 9.6 ± 0.7 | 48.2 ± 0.8 | loss of acetaldehyde |
| C=C/C(=N/C)C(C)O.CO | 15.3 ± 0.7 | 51.8 ± 0.7 | loss of methanol |
| C/C=C(/NC)OC.C=CO | 19.1 ± 0.7 | 63.5 ± 0.7 |  |
| C=[C-][C@@]([NH2+]C)(OC)[C@@H](C)O | 66.8 ± 0.7 | 69.7 ± 0.7 | [1,3] hydrogen shift |
| C=CC(NC)OC.CC=O | 15.4 ± 0.7 | 89.6 ± 0.7 | loss of acetaldehyde |
| CN[C@@]1(OC)CCC[C@H]1O | -19.5 ± 0.7 | 109.9 ± 0.7 |  |

From CC1=C(N(C)O)CCC1

| product | reaction energy (kcal/mol) | barrier (kcal/mol) | kind |
|---|---|---|---|
| CC1CCC/C1=[N+](\C)[O-] | -4.6 ± 0.6 | 32.8 ± 0.7 | [1,4] hydrogen shift |

From C=[N+](C)CCc1ccccc1

| product | reaction energy (kcal/mol) | barrier (kcal/mol) | kind |
|---|---|---|---|
| C.C#[N+]CCc1ccccc1 | 33.3 ± 0.8 | 104.9 ± 0.8 | loss of methane |

From BC.N#CCC(=O)O

| product | reaction energy (kcal/mol) | barrier (kcal/mol) | kind |
|---|---|---|---|
| CB/N=C/CC(=O)O | -41.1 ± 0.6 | 5.4 ± 0.6 | addition |
| CB/N=C\CC(=O)O | -40.6 ± 0.6 | 6.4 ± 0.6 | addition |
| CBO.N#CCC=O | -30.1 ± 0.6 | 12.3 ± 0.6 |  |
| CBOC(=O)CC#N.[H][H] | -24.4 ± 0.6 | 19.9 ± 0.6 |  |
| BN=C(C)CC(=O)O | -36.7 ± 0.6 | 20.9 ± 0.6 |  |
| BOC(=O)CC#N.C | -26.8 ± 0.6 | 22.6 ± 0.6 |  |
| CBC(C#N)C(=O)O.[H][H] | -0.7 ± 0.6 | 26.1 ± 0.6 |  |

From C=C([SiH2]C)C(C)(C)N=O

| product | reaction energy (kcal/mol) | barrier (kcal/mol) | kind |
|---|---|---|---|
| C=C1[SiH](C)[NH+]([O-])C1(C)C | 1.2 ± 0.7 | 37.8 ± 0.6 |  |
| C=C(C)C(=C)[SiH2]C.N=O | 28.3 ± 0.6 | 48.6 ± 0.6 |  |
| C#C[SiH2]C.CC(C)=NO | 11.4 ± 0.6 | 51.5 ± 0.6 |  |
| C=C[SiH](C)ON=C(C)C | -46.8 ± 0.6 | 53.4 ± 0.6 |  |

From C=CO.N#CBr

| product | reaction energy (kcal/mol) | barrier (kcal/mol) | kind |
|---|---|---|---|
| N=C(Br)CC=O | -28.2 ± 0.4 | 19.1 ± 0.4 | addition |
| Br.N#CCC=O | -22.1 ± 0.5 | 27.1 ± 0.4 |  |
| C=COC(=N)Br | -16.8 ± 0.4 | 51.1 ± 0.4 | addition |